Easiest reactions found, calculated (electronic energies, gas phase; relative to separate molecules; products apart, ions in contact; closed-shell steps only; from a machine-learned potential)

CC[C@@](N)(N[C@H](C)Cl)OOC
* C/C=N\C(N)(CC)OOC.Cl, barrier 123 ± 3 kJ/mol, ΔE 81 ± 3 kJ/mol  (loss of hydrogen chloride)
* C/C=C(/N)NC(C)Cl.COO, barrier 164 ± 3 kJ/mol, ΔE 88 ± 3 kJ/mol
* C/C=N/C([NH3+])(CC)OOC.[Cl-], barrier 203 ± 3 kJ/mol, ΔE 155 ± 3 kJ/mol  (loss of chloride)

* * *

CC(F)(C=O)CS
* C/C(F)=C\O.C=S, barrier 192 ± 2 kJ/mol, ΔE 164 ± 2 kJ/mol
* C[C@@]1(F)CS[C@H]1O, barrier 194 ± 2 kJ/mol, ΔE 5 ± 2 kJ/mol
* C/C(F)=C/O.C=S, barrier 202 ± 2 kJ/mol, ΔE 149 ± 2 kJ/mol
* C=C(C=O)CS.F, barrier 252 ± 2 kJ/mol, ΔE 49 ± 2 kJ/mol  (loss of hydrogen fluoride)
* C/C(C=O)=C\S.F, barrier 255 ± 2 kJ/mol, ΔE 28 ± 2 kJ/mol  (loss of hydrogen fluoride)
* CC(=C=O)CS.F, barrier 322 ± 2 kJ/mol, ΔE 63 ± 2 kJ/mol  (loss of hydrogen fluoride)
* O[C@@H]1C[C@]1(F)CS, barrier 337 ± 9 kJ/mol, ΔE 88 ± 2 kJ/mol
* CCC(F)(S)C=O, barrier 403 ± 2 kJ/mol, ΔE 12 ± 2 kJ/mol

* * *

C1CPCNO1.CC1=CSSC1
* C[C@@H]1CSS[C@H]1[C@@H]1CONCP1, barrier 386 ± 4 kJ/mol, ΔE -84 ± 4 kJ/mol  (addition)

* * *

C#C[C@@H](C)[C@@H](CN)C(=C)C
* CC=C=CC/C(C)=C/CN, barrier 149 ± 3 kJ/mol, ΔE -6 ± 3 kJ/mol  ([3,3] sigmatropic shift)
* C#CC(C)C=C(C)C.C=N, barrier 213 ± 3 kJ/mol, ΔE 90 ± 3 kJ/mol
* C=C(C)[C@@H]1CNC=C[C@H]1C, barrier 351 ± 3 kJ/mol, ΔE -138 ± 3 kJ/mol
* C=C1NC[C@@H](C(=C)C)[C@@H]1C, barrier 357 ± 9 kJ/mol, ΔE -132 ± 3 kJ/mol

* * *

CNC(C)C(=O)CO
* C/C=N\C.CO.[C-]#[O+], barrier 356 ± 3 kJ/mol, ΔE 119 ± 2 kJ/mol
* C=O.CNC(C)C=O, barrier 446 ± 2 kJ/mol, ΔE 111 ± 2 kJ/mol  (loss of formaldehyde)
* C.C/N=C\C(=O)CO, barrier 459 ± 2 kJ/mol, ΔE 88 ± 2 kJ/mol  (loss of methane)

* * *

C=C(S)C(O)O.F[C@@H]1C[C@H]1[SiH3]
* C=C(S)[C@H](O)O[SiH2][C@@H]1C[C@H]1F.[H][H], barrier 162 ± 3 kJ/mol, ΔE -77 ± 3 kJ/mol
* C[C@](S)([SiH2][C@@H]1C[C@H]1F)C(O)O, barrier 224 ± 3 kJ/mol, ΔE -142 ± 3 kJ/mol  (addition)